Isomers by computed energy, kcal/mol (gas phase, electronic energies; best shapes found)

CCOC(C)=C=C(C)N < CCO/C=C1/NC1(C)C < CCOC#CC(C)(C)N
0.0, 15.0 ± 0.6, 15.7 ± 0.6

CSCC(=O)C1(O)CCCO1 < CSCC(=O)C(=O)CCCO < CSCC(=O)/C(O)=C/CCO < CSCC1(O)O/C1=C/CCO
0.0, 7.9 ± 0.8, 11.4 ± 0.8, 45.1 ± 0.8

C[C@@]12CCO[C@@H](CO1)O2 < C[C@@H]1CCO[C@@H](C=O)O1 < C=C[C@]1(C)OC[C@H](O)O1 < CC1=CCOC(CO)O1 < C=C1CCOC(CO)O1 < CC1(CCO)OC=CO1 < C=C1CCOC(O)CO1 < CC1(O)CCO[C]CO1
0.0, 11.0 ± 0.4, 11.1 ± 0.4, 12.0 ± 0.4, 15.1 ± 0.4, 16.0 ± 0.4, 18.7 ± 0.4, 60.9 ± 0.4

CN(C)C(C=N)(CCl)C(=O)O < CN(C)[C@@]1(O)O[C@@]1(C=N)CCl < CN(C)[C@@]1(O)O[C@]1(C=N)CCl < CN(C)C(=O)/C(=C\NO)CCl < CN(C)C1(O)ONC=C1CCl
0.0, 22.0 ± 0.8, 26.1 ± 0.8, 30.2 ± 0.8, 40.4 ± 0.8

CC1=C(Br)C=C/C1=C(/C)Br < C=C(Br)C1=C(C)C(Br)=CC1 < C=C1C(Br)=CC/C1=C(/C)Br < C=C(Br)[C@@]12CC=C(Br)[C@@H]1C2 < CC1(Br)CC2=C1CC=C2Br
0.0, 2.7 ± 0.7, 3.3 ± 0.7, 16.5 ± 0.7, 25.1 ± 0.7

C/[P+]([O-])=C(/C#N)N=O < CP=C=C(N=O)N=O < CP(C#CN=O)#[N+][O-] < CO[N+]#P=C=C=N[O-]
0.0, 92.1 ± 2.1, 94.4 ± 2.1, 100.0 ± 2.1